Calculated reaction energies (electronic energies, gas phase; relative to separate molecules; products apart, ions in contact; closed-shell steps only)

From C/C=C(CC)\C(=N\C)C(=O)Br

| product | reaction energy (kcal/mol) | kind |
|---|---|---|
| C=C/C(CC)=C(\NC)C(=O)Br | 1.0 ± 0.8 | [1,5] hydrogen shift |
| C=NC(/C(=C\C)CC)=C(\O)Br | 9.8 ± 0.8 | [1,5] hydrogen shift |
| Br.C=NC(=C=O)/C(=C\C)CC | 28.0 ± 0.8 | loss of hydrogen bromide |

---

From NC(=S)C1COC1=O

| product | reaction energy (kcal/mol) | kind |
|---|---|---|
| N=C1SCC1C(=O)O | -3.1 ± 0.6 |  |
| C=CC(N)=S.O=C=O | -12.6 ± 0.6 | retro-[2+2] cycloaddition |
| N=C(S)C1COC1=O | 11.9 ± 0.6 | [1,3] hydrogen shift |
| N=C1SC(=O)C1CO | 11.0 ± 0.6 |  |
| N/C(S)=C1/COC1=O | 14.1 ± 0.6 | [1,3] hydrogen shift |
| N=C=S.OC1=CCO1 | 51.3 ± 0.6 |  |
| NC(=S)C1=C(O)OC1 | 25.7 ± 0.6 | [1,3] hydrogen shift |
| N=C=S.O=C1CCO1 | 18.4 ± 0.6 |  |

---

From N=C1N[C@@]2(F)C[C@H]2[C@H]1CO

| product | reaction energy (kcal/mol) | kind |
|---|---|---|
| NC1=N[C@@]2(F)C[C@H]2[C@H]1CO | 0.5 ± 0.7 | [1,3] hydrogen shift |
| C=C1C(=N)N[C@@]2(F)C[C@@H]12.O | 12.8 ± 0.7 | loss of water |
| F.N=C1N=C2C[C@H]2[C@H]1CO | 53.8 ± 0.7 | loss of hydrogen fluoride |
| C[C@@H]1C(F)=NC(=N)[C@@H]1CO | -15.8 ± 0.7 |  |
| F.N=C1NC2=C(C2)C1CO | 62.2 ± 0.7 | loss of hydrogen fluoride |
| C=O.N=C1C[C@@H]2C[C@]2(F)N1 | 22.4 ± 0.7 | loss of formaldehyde |
| N#CN[C@@]1(F)C[C@H]1CCO | 10.9 ± 0.7 |  |

---

From C#CO[C@@]1(C)C(=C)[C@@H]1F

| product | reaction energy (kcal/mol) | kind |
|---|---|---|
| CC1=C(CC=C=O)C1F | -41.0 ± 0.6 | [3,3] sigmatropic shift |
| C=C1C(=C)C1F.C=C=O | -9.1 ± 0.6 | loss of ketene |
| C=C1C(C)=C1F.C=C=O | -4.2 ± 0.6 | loss of ketene |
| C=C=C(C)C(F)C=C=O | -52.0 ± 0.6 |  |

---

From COC1=NC1F.C[Si](C)(C)C#N

| product | reaction energy (kcal/mol) | kind |
|---|---|---|
| COC1(/N=C(\F)[Si](C)(C)C)C=N1 | 7.8 ± 0.8 |  |
| COC1(/N=C/[Si](C)(C)C)N=C1F | 17.0 ± 0.8 | addition |
| COC1=C(F)N1C(=N)[Si](C)(C)C | 58.2 ± 0.9 | addition |
| C[N+]#C[Si](C)(C)C.[O-]C1=NC1F | 15.8 ± 0.8 | substitution at carbon |
| CC[Si](C)(C)C#N.OC1=NC1F | -6.5 ± 0.8 |  |

---

From O[C@@H]1CC[C@H]2C[C@]21O

| product | reaction energy (kcal/mol) | kind |
|---|---|---|
| O=C1CCCCC1O | -25.8 ± 0.3 |  |
| C[C@@H]1CC[C@@H](O)C1=O | -21.0 ± 0.3 |  |
| C=C1[C@H](O)CC[C@@H]1O | -3.3 ± 0.3 |  |
| O.O[C@@H]1CC[C@H]2C=C12 | 55.7 ± 0.3 | loss of water |
| O=C1CC1CCCO | 24.4 ± 0.3 |  |